Easiest reactions found, calculated (gas phase, electronic energies; products apart)

From O/C=C1/CCCOC1
  C=C(C=O)CCCO   barrier 43.5 ± 0.3 kcal/mol, ΔE -1.0 ± 0.3 kcal/mol
  C=C(CO)CCC=O   barrier 59.8 ± 0.3 kcal/mol, ΔE 2.5 ± 0.3 kcal/mol
  O=CC1CCCOC1   barrier 64.9 ± 0.4 kcal/mol, ΔE -8.8 ± 0.3 kcal/mol
  O[C]C1CCCOC1   barrier 73.5 ± 0.3 kcal/mol, ΔE 43.7 ± 0.3 kcal/mol
  CCC/C(C=O)=C/O   barrier 91.8 ± 2.0 kcal/mol, ΔE -12.2 ± 0.3 kcal/mol

---

From C#C[C@H]1OCC[C@@H]1Cl
  C=C=CC(Cl)CC=O   barrier 53.3 ± 0.6 kcal/mol, ΔE -4.0 ± 0.6 kcal/mol
  C#CC1C=CCO1.Cl   barrier 59.7 ± 0.6 kcal/mol, ΔE 19.2 ± 0.6 kcal/mol
  C#CC1=CCCO1.Cl   barrier 63.3 ± 0.6 kcal/mol, ΔE 12.6 ± 0.6 kcal/mol
  C#C[C@@H](O)[C@@H](Cl)C=C   barrier 83.9 ± 0.6 kcal/mol, ΔE 9.5 ± 0.6 kcal/mol
  C#C/C=C(\Cl)CCO   barrier 87.3 ± 0.6 kcal/mol, ΔE 3.4 ± 0.6 kcal/mol